Easiest computed reactions found for COCOCP(C)C, by partner (gas phase, electronic energies; reactants and products apart; closed-shell steps only; from a machine-learned potential)

| partner | products | barrier (kcal/mol) | reaction energy (kcal/mol) |
|---|---|---|---|
| dimethylborane | COC(OCP(C)C)B(C)C.[H][H] | 34 ± 1 | +7 ± 1 |
| hydrogen chloride | CO.CP(C)COCCl | 37 ± 1 | +3 ± 1 |
| hydrogen fluoride | CO.CP(C)COCF | 52 ± 1 | +4 ± 1 |
| methanethiol | C=P(C)(C)SC.COCO | 58 ± 1 | +2 ± 1 |
| hydrogen cyanide | COCOC/N=C\P(C)C | 71 ± 2 | -3 ± 1 |
| methanol | COCOC.COP(C)C | 76 ± 1 | -10 ± 1 |
| water | C.COCOCP(C)O | 80 ± 1 | -6 ± 1 |
| formic acid | CP(C)COCOCC=O.O | 84 ± 1 | +9 ± 1 |
| methyl vinyl ether | C=CO.CCOCOCP(C)C | 110 ± 1 | -10 ± 1 |